Addition, calculated reaction energy (gas phase, electronic energies; relative to separate molecules; closed-shell steps only; ±0.8 kcal/mol)

reaction energy in kcal/mol
C=NC(=O)F.CBC(C)Cl>>CBC(Cl)CC/N=C(\O)F  -12
C1=C[C@H]2S[C@@H]12.CC(=O)B1CO1>>C=C(O[C@@H]1C[C@H]2S[C@@H]12)B1CO1  -29
C=C(S)C1CC1.N/C=C(\O)PCl>>N[C@@H](CC(=S)C1CC1)[C@@H](O)PCl  -19
CC/C=C(\N)O.CC=C=CCCl>>CC/C(=C\CCl)C(CC)C(=N)O  -46
CC(C)CSN.O/C=C/C1CC1>>C[C@@H](CSN)C[C@H](O)CC1CC1  -22
CCSSC#N.CP1C(=O)C1S>>CCSSC(=N)SC1C(=O)P1C  -18
CC(C)N1C=CS1.O=C(O)/C=C/S>>CC(C)(C([CH-][SH2+])C(=O)O)N1C=CS1  45
C=C(F)C(C)N.NCCC#CBr>>C/C(N)=C(/F)C/C(Br)=C/CCN  -49
C1=NN[SiH2]C1.NC#CCNS>>NC#CCN(S)C1C[SiH2]NN1  -4
CC(=N)NC=O.O=C/C=C/CS>>CC(=N)N[C@@H](O)[C@@H](C=O)/C=C\S  -6
FC1ONC1=S.O=C1CS1>>OC1(SC2=C(F)ON2)CS1  -1
FC1C=NOC1.N/C(Cl)=C(\F)Cl>>N=C(Cl)[C@@](F)(Cl)N1C[C@@H](F)CO1  -19
C/C(Cl)=C\CF.C/N=C(\O)F>>CN[C@@](O)(F)[C@@](C)(Cl)/C=C/F  -17
C=C(S)CBr.O=C1[C@@H]2C[C@]12Cl>>S/C(=C\Br)CO[C@H]1[C@@H]2C[C@@]21Cl  -2
CCC([SiH3])=S.O/N=C(/O)C=S>>C/C=C(/[SiH3])SN(O)C(O)C=S  -4
CNC(N)N.S=CC#CSS>>NC(N)NC/C(C=S)=C/SS  -42
OC/C=C/CF.PCC(P)=S>>O/C=C/[C@@H](CF)[C@](P)(S)CP  -18
C#CNSCS.N=C1[C@@H](N)[C@@H]1S>>N[C@H]1[C@H](S)[C@]1(N)C=C=NSCS  -49
C/C=C/CC=O.C=C/C=C/F>>C/C=C/C=C\OC(C)/C=C/F  -11
C/C(=C\N)CO.CC(=O)[SiH3]>>C/C(=C\O)[C@@H](N)[C@@](C)(O)[SiH3]  -14
CN1C=NOC1.N/C(F)=C\[SiH3]>>CN1CONC1N/C(F)=C\[SiH3]  -3
C/C(N)=C(/C)Cl.C/C(O)=C(/N)Br>>CC(=N)[C@@](C)(Cl)[C@](N)(Br)[C@@H](C)O  -21
C/C(N)=C(/C)Cl.C/C(O)=C(/N)Br>>C=C(N)[C@@](C)(Cl)[C@@](N)(Br)[C@H](C)O  -16
C#CCl.C/C(=C\S)CN>>C=C(Cl)C(S)C(=C)CN  -42
C=C(C)NC=N.C[SiH2]CC=S>>C[SiH2]/C=C\SCC(C)NC=N  -18